Calculated reaction energies (gas phase, electronic energies; products apart; closed-shell steps only; ±0.6 kcal/mol)

Start: CC(=N)N1[C@@H](C)BN[C@@H]1Br

| product | reaction energy (kcal/mol) |
|---|---|
| Br.CC#N.CC1BNC=N1 | 25 |
| C=CBNC(Br)/N=C(\C)N | 11 |
| C=C(N)N1[C@@H](C)BN[C@@H]1Br | 9 |
| CC(=N)N1C(Br)=[NH+][BH2-]C1C | 29 |
| C=CBNC(Br)NC(C)=N | 13 |

Start: N[C@@H](O)[C@@]1(O)C[C@@H]1CCCl

| product | reaction energy (kcal/mol) |
|---|---|
| N.O=C[C@@]1(O)C[C@@H]1CCCl | 11 |
| C=C[C@H]1C[C@]1(O)[C@@H](N)O.Cl | 20 |
| C[C@H](CCCl)C(=O)[C@@H](N)O | -18 |
| C[C@@](O)(/C=C/CCl)[C@@H](N)O | -6 |

Start: CC(=O)OC(=O)CO

| product | reaction energy (kcal/mol) |
|---|---|
| C=C=O.O=C(O)CO | 25 |
| CC1(O)OCC(=O)O1 | -4 |
| CC(=O)OCC(=O)O | -13 |
| CC(=O)O.O=C=CO | 38 |
| C=O.CC(=O)O.[C-]#[O+] | 21 |
| CC(=O)CO.O=C=O | -9 |

Start: C=CN(CC)OC(F)S

| product | reaction energy (kcal/mol) |
|---|---|
| C/C=N\CC.O=C(F)S | -41 |
| C=CN(CC)OC=S.F | 6 |
| CC/N=C/CF.O=CS | -27 |
| C=CN(O)CC.FC=S | 18 |
| C=C/N=C\C.OC(F)S | -20 |

Start: CS/C(C)=C(\C)C(C)PF

| product | reaction energy (kcal/mol) |
|---|---|
| C=C(SC)/C(C)=C/C.FP | 28 |
| CS[C@@H](C)[C@]1(C)[C@H](C)P1F | -4 |
| C.C=C(C(C)=S)C(C)PF | 13 |
| C=C=C(C)C(C)PF.CS | 34 |

Start: C=CCC=C=NC(C)C

| product | reaction energy (kcal/mol) |
|---|---|
| CC(C)/N=C1\C[C@@H]2C[C@H]12 | 1 |
| C=CC.C=CCCC#N | -4 |
| C#C.C=C/C=N/C(C)C | 29 |